[1,4] hydrogen shift, calculated (gas phase, electronic energies; closed-shell steps only)

reaction energy, barrier in kcal/mol
- COC1=N[C@@H](C)[C@H](O)C1 → COC1=[NH+][C@@H](C)[C@H]([O-])C1: 48 ± 1, 66 ± 1
- C=C=C=NCSC(C)N → C=C[C]/N=C\SC(C)N: 4 ± 1, 50 ± 1
- C/C(Br)=C1\CNCC1=S → CC(Br)C1=C([S-])C=[NH+]C1: 2 ± 1, 84 ± 1
- CCC(=C=NO)OC → C=[O+][C-](/C=N\O)CC: 26 ± 2, 41 ± 1
- NC1S[SiH2]C(F)=C1Br → [NH3+]C1S[SiH]=C(F)[C-]1Br: 41 ± 1, 51 ± 1
- C=C1C[SiH2]SC1=O → C=C1C[SiH]=[S+][C-]1O: 46 ± 1, 83 ± 1
- CCC#CC(=N)SC → C=[S+][C-](N)C#CCC: 37 ± 1, 91 ± 2
- C=C1C[SiH2]SC1=O → CC1=C([O-])[S+]=[SiH]C1: 38 ± 2, 54 ± 1
- NN1C=CC1Br → N=[N+]1[CH-]CC1Br: 5 ± 1, 69 ± 1
- C/[NH+]=C/C(=O)[S-] → C/N=C/C(=O)S: -11 ± 1, 2 ± 1